Isomers by computed energy, eV (gas phase, no zero-point energy; best shapes found; from a machine-learned potential)

isomer,energy
C=C(C)/C(OC)=C(\C)C(=N)S,0.00
C=CC/C(OC)=C(/C)C(=N)S,0.12 ± 0.03
CO[C@]1([C@@H]2CNC2=S)C[C@@H]1C,0.23 ± 0.03
C=C(C(=N)S)[C@@]1(OC)C[C@@H]1C,0.35 ± 0.03
CO[C@]1([C@@]2(C)SC2=N)C[C@@H]1C,0.42 ± 0.03
CO[C@]1([C@]2(C)SC2=N)C[C@@H]1C,0.55 ± 0.03

isomer,energy
CCC(=O)C(=N)NS,0.00
CCC(=O)/C(N)=N\S,0.16 ± 0.02
CCC1OSN=C1N,0.35 ± 0.03
CCC1(O)N/C1=N/S,1.71 ± 0.02
CCC1(O)C(=N)N1S,1.75 ± 0.02

isomer,energy
C=NBC#CC(=O)SN=C,0.00
C=NSC(=O)C#CB1CN1,0.57 ± 0.03
OC1=C=C(B2CN2)C=NS1,0.66 ± 0.03
O=C=C=C(CN=S)B1CN1,1.78 ± 0.09

isomer,energy
CC1=NCc2c[nH]c(N=S)c21,0.00
C1=C2CN=C3CSN=C(N1)C23,0.08 ± 0.09
CC1=NCC2=C1C(N=S)=NC2,1.09 ± 0.09
C=C1[N-]Cc2c[nH]c([NH+]=S)c21,1.26 ± 0.10
CC1=NCC2=C1C(N=S)N=C2,1.32 ± 0.09
CS/N=C1/NC=C2CN=C=C21,2.41 ± 0.09